Easiest reactions found, calculated (electronic energies, gas phase; products apart; closed-shell steps only; ±0.015 eV)

C=NCCCl

| product | barrier (eV) | reaction energy (eV) | kind |
|---|---|---|---|
| C=CN=C.Cl | 2.70 | 0.69 | loss of hydrogen chloride |
| C=CCl.C=N | 2.86 | 0.99 |  |
| C=NC(C)Cl | 2.91 | -0.20 |  |